Lowest calculated barriers found (gas phase, no zero-point energy; reactants and products apart; closed-shell steps only)

reaction, barrier, reaction energy (kcal/mol)
CCC[Si](C)(C)Cl.N>>C.CCC[Si](C)(N)Cl,58.8 ± 0.6,-15.4 ± 0.6
C=C(SNC)C(F)=S>>C=N.CC(=S)C(F)=S,33.0 ± 0.6,+13.0 ± 0.6
C=C(SNC)C(F)=S>>CNSC1=C(F)SC1,36.1 ± 0.6,+10.2 ± 0.6
C=C(SNC)C(F)=S>>F/C(S)=C1/CCNS1,65.3 ± 0.6,-9.1 ± 0.6
C=C(N)O[C@H]1ON[C@@H]1C>>C=C(N)OC=O.CC=N,42.5 ± 2.1,-41.8 ± 0.6
C=C(N)O[C@H]1ON[C@@H]1C>>CC(N)=O.CC1=CON1,44.8 ± 0.7,-1.7 ± 0.6
C=C(N)O[C@H]1ON[C@@H]1C>>CC(C=O)NCC(N)=O,46.8 ± 2.1,-73.1 ± 0.6
C=C(N)O[C@H]1ON[C@@H]1C>>CC(=N)O[C@H]1ON[C@@H]1C,63.4 ± 0.6,-12.1 ± 0.6
CCO.C[Si](C)(Cl)CN>>CCO[Si](C)(C)Cl.CN,46.0 ± 0.6,-28.4 ± 0.6
CCO.C[Si](C)(Cl)CN>>C.CCO[Si](C)(Cl)CN,46.2 ± 0.6,-27.6 ± 0.6
CCO.C[Si](C)(Cl)CN>>C.C[Si](Cl)(CN)CCO,87.3 ± 0.6,-0.1 ± 0.6
C#CCC[Si](C)(C)Cl.N>>C#CCC.C[Si](C)(N)Cl,58.8 ± 0.6,-15.9 ± 0.6
BO.C[Si](C)(Cl)CCO>>C[Si](C)(CCO)[OH+][BH2-]Cl,22.0 ± 0.6,-6.6 ± 0.6
BO.C[Si](C)(Cl)CCO>>BO[Si](C)(C)CCO.Cl,30.9 ± 0.6,+3.6 ± 0.6
BO.C[Si](C)(Cl)CCO>>C[Si](C)(Cl)C(BO)CO.[H][H],44.3 ± 0.6,-0.7 ± 0.6
BO.C[Si](C)(Cl)CCO>>C[SiH](C)CCO.OBCl,52.5 ± 0.6,+5.3 ± 0.6
BO.C[Si](C)(Cl)CCO>>BO[Si](C)(C)Cl.CCO,54.8 ± 0.6,-24.5 ± 0.6
C/C(=C(\O)F)C(C)O>>CC(=C=O)C(C)O.F,49.5 ± 0.6,+8.6 ± 0.6
C/C(=C(\O)F)C(C)O>>C/C=C(/C)C(=O)F.O,59.5 ± 0.6,-10.9 ± 0.6
C/C(=C(\O)F)C(C)O>>C[C@@H](C(=O)F)[C@H](C)O,61.0 ± 0.6,-22.8 ± 0.6
C/C(=C(\O)F)C(C)O>>C=C(C(=O)F)C(C)O.[H][H],61.0 ± 0.6,+12.3 ± 0.6
C/C(=C(\O)F)C(C)O>>C[C@H](O)[C@H](C)C(=O)F,61.3 ± 0.6,-24.4 ± 0.6
C/C(=C(\O)F)C(C)O>>C=C/C(C)=C(/O)F.O,66.2 ± 0.6,+10.4 ± 0.6
C/C(=C(\O)F)C(C)O>>C/C=C(/C)C(O)(O)F,68.4 ± 0.6,-11.5 ± 0.6
C/C(=C(\O)F)C(C)O>>C.C/C(C=O)=C(\O)F,88.0 ± 0.6,+6.1 ± 0.6
C/C=C(\CO)C1(C)NS1>>C/C=C(CO)/C(C)=[NH+]/[S-],23.7 ± 0.6,-8.6 ± 0.6
C/C=C(\CO)C1(C)NS1>>C/C=C(\CO)NC(C)=S,55.6 ± 2.2,-26.8 ± 0.6
C/C=C(\CO)C1(C)NS1>>CC[C@]1([C@]2(C)NS2)CO1,69.2 ± 0.6,+6.7 ± 0.6